Lowest calculated barriers found (gas phase, no zero-point energy; products apart; from a machine-learned potential)

{"reactant": "CNC(C)(S)N=C(C)C", "reactions_kcal_mol": [{"product": "C=C(C)/N=C(\\C)NC.S", "barrier": 27.6, "reaction_energy": 5.8, "error": 0.6, "type": "loss of hydrogen sulfide"}, {"product": "C=C(C)NC(C)(S)NC", "barrier": 65.4, "reaction_energy": 1.8, "error": 0.6, "type": "[1,3] hydrogen shift"}, {"product": "C=C(N=C(C)C)NC.S", "barrier": 65.8, "reaction_energy": 11.5, "error": 0.6, "type": "loss of hydrogen sulfide"}]}

* * *

{"reactant": "CCC1=NCC=CS1", "reactions_kcal_mol": [{"product": "C=CC=S.CCC#N", "barrier": 39.1, "reaction_energy": 22.3, "error": 0.6, "type": "retro-[4+2] cycloaddition"}, {"product": "C/C=C1\\NCC=CS1", "barrier": 68.2, "reaction_energy": 11.8, "error": 0.6, "type": "[1,3] hydrogen shift"}, {"product": "C#C.C=NC(=S)CC", "barrier": 74.5, "reaction_energy": 60.7, "error": 0.6, "type": "retro-[4+2] cycloaddition"}, {"product": "C/C=C1\\SCC2CN12", "barrier": 82.6, "reaction_energy": 20.4, "error": 0.6}, {"product": "CCC1N=CC=CS1", "barrier": 87.3, "reaction_energy": 2.7, "error": 0.6, "type": "[1,3] hydrogen shift"}, {"product": "C=C/C=N\\C(=S)CC", "barrier": 98.8, "reaction_energy": 15.4, "error": 0.6}]}

* * *

{"reactant": "FCC#CN=S", "reactions_kcal_mol": [{"product": "F/C=C\\C#[N+][S-]", "barrier": 29.0, "reaction_energy": -36.6, "error": 2.0, "type": "[1,2] hydrogen shift"}, {"product": "F/C=C/C#[N+][S-]", "barrier": 33.4, "reaction_energy": -36.5, "error": 2.0, "type": "[1,2] hydrogen shift"}, {"product": "N#CC(=S)CF", "barrier": 52.0, "reaction_energy": -56.1, "error": 2.1, "type": "[1,3] shift of a group"}, {"product": "C=C=C=NSF", "barrier": 58.6, "reaction_energy": -9.7, "error": 2.1, "type": "[1,5] shift of a group"}, {"product": "C=C=C(F)N=S", "barrier": 63.4, "reaction_energy": -3.5, "error": 2.1, "type": "[1,3] shift of a group"}]}

* * *

{"reactant": "C[C@](O)(CN)[C@@H](N)SOCl", "reactions_kcal_mol": [{"product": "CC(O)(CN)C(N)S(=O)Cl", "barrier": 16.7, "reaction_energy": -42.8, "error": 2.1, "type": "[1,2] shift of a group"}, {"product": "CC(O)(CN)C(N)=S.OCl", "barrier": 49.2, "reaction_energy": -9.9, "error": 0.7}]}